Loss of ethylene: 6 computed examples (gas phase, electronic energies; products apart, ions in contact; closed-shell steps only; machine-learned potential)

barrier, reaction energy in kcal/mol
COCCC(=O)[O-] | C=C.COC(=O)[O-] | 50.6 ± 0.3 | +3.8 ± 0.3
C=NC(O)(CC)C/C(Br)=C/C | C/C=C(\Br)C/C(O)=N/C.C=C | 56.4 ± 0.8 | +19.7 ± 0.8
O=C([O-])CCO | C=C.O=C([O-])O | 60.2 ± 0.3 | +22.3 ± 0.2
CCC(C)(C)C(C)=O | C=C.CC(C)=C(C)O | 60.6 ± 0.3 | +37.2 ± 0.3
CCCC(=O)C(C)CC | C=C.C=C(O)C(C)CC | 64.8 ± 0.4 | +36.9 ± 0.4
CCN(SC=N)S[SiH2]C | C=C.C[SiH2]SNSC=N | 78.5 ± 0.6 | +23.2 ± 0.6